Calculated barriers (electronic energies, gas phase; relative to separate molecules; machine-learned potential, ±0.8 kcal/mol)

{
  "reactant": "C=C(N)[SiH2]Br.N#C/C=C1\\CP1",
  "reactions_kcal_mol": [
    {
      "product": "CC(N)([SiH2]Br)P1C/C1=C\\C#N",
      "barrier": 28.4,
      "type": "addition"
    },
    {
      "product": "C/C(=C\\C#N)P1CC1(N)[SiH2]Br",
      "barrier": 35.0
    },
    {
      "product": "N=C(/C=C1\\CP1)CC(=N)[SiH2]Br",
      "barrier": 36.6,
      "type": "addition"
    },
    {
      "product": "C=C1CP1.N#CCC(=N)[SiH2]Br",
      "barrier": 67.9
    }
  ]
}